Isomers, calculated energies in kcal/mol (gas phase, electronic energies; best shapes found; ±0.6 kcal/mol)

| isomer | energy |
|---|---|
| CC(C=O)CF | 0.0 |
| CO/C=C/CF | 17.9 |
| COC/C=C/F | 23.2 |
| CO[C@@H]1C[C@H]1F | 31.5 |

---

| isomer | energy |
|---|---|
| CC1=NC(C(C)Cl)=CC1 | 0.0 |
| C=C1CCC(C(C)Cl)=N1 | 2.9 |
| C/C=C1\CCC(CCl)=N1 | 3.5 |
| CC1=N[C@@]2(CC1)C[C@@H]2Cl | 12.4 |

---

| isomer | energy |
|---|---|
| C/C=C1\[C@@H](C)CC[C@]1(C)N | 0.0 |
| C/C=C/C(C)CCC(C)=N | 10.7 |
| C=CC(C)/C(=C\C)[C-](C)[NH3+] | 77.6 |

---

| isomer | energy |
|---|---|
| C=C(/C=C1\CS1)C(C)N | 0.0 |
| C=C(C#CCS)C(C)N | 8.3 |
| C[C@@H](N)[C@H]1C#CCSC1 | 22.6 |